Isomers by computed energy, kcal/mol (gas phase, no zero-point energy; best shapes found; ±0.6 kcal/mol)

| isomer | energy |
|---|---|
| CC(C)C1(C)OCCO1 | 0.0 |
| CC(C)C(C)OCC=O | 9.9 |
| C=C(OCCO)C(C)C | 15.5 |

---

| isomer | energy |
|---|---|
| OCC1C=NOCN1 | 0.0 |
| C=NOC/N=C/CO | 11.0 |
| O=NCC1COCN1 | 16.3 |
| C=NC(CO)CN=O | 22.2 |